Calculated relative energies of isomers, kcal/mol (gas phase, electronic energies; best shapes found; machine-learned potential)

CC#C[N-]CSC(O)[N+](=O)F < CC#CN1CSC(O)N(F)O1 < CC#CN(CS)ON(F)C=O
0, 1 ± 2, 4 ± 2